Lowest calculated barriers found (electronic energies, gas phase; reactants and products apart; closed-shell steps only)

product, barrier, reaction energy (kcal/mol)

C=Cc1ccc(OC)cc1.S
COc1ccc(C(C)S)cc1	42.2 ± 2.1	-19.3 ± 0.8  (addition)
C=C[C@@H]1C=CC(OC)=C[C@H]1S	58.4 ± 0.8	15.6 ± 0.8  (addition)
COC1=CC/C(=C/CS)C=C1	62.6 ± 0.8	10.9 ± 0.8  (addition)


CC(CN)B(O)O
C/C=C/N.OBO	60.7 ± 0.5	32.6 ± 0.5
C=C(C)B(O)O.N	66.8 ± 0.5	16.4 ± 0.5  (loss of ammonia)
CC(C=N)B(O)O.[H][H]	111.6 ± 0.5	28.9 ± 0.5  (loss of hydrogen)


CC(CN)C(C)(C)C
C=C(C)C(C)(C)C.N	73.3 ± 0.6	11.3 ± 0.6  (loss of ammonia)
C=N.CCC(C)(C)C	102.6 ± 0.6	20.0 ± 0.6
CC(C=N)C(C)(C)C.[H][H]	105.1 ± 0.6	28.4 ± 0.6  (loss of hydrogen)
CC(C)(C)C(C)(C)N	109.0 ± 0.6	-3.4 ± 0.6
C=C(C)C.CCCN	110.0 ± 0.6	20.9 ± 0.6
CC(N)CC(C)(C)C	118.8 ± 0.6	-2.3 ± 0.6


C=CS(C)=O.c1cc[nH]c1
CS(=O)C1CC2C=CC1N2	23.0 ± 0.7	-7.6 ± 0.7  ([4+2] cycloaddition)
C[S+](O)[CH-]Cn1cccc1	35.9 ± 0.7	4.6 ± 0.7  (addition)
C1=CCN=C1.C=CS(C)=O	42.4 ± 0.8	14.8 ± 0.7  (hydrogen shift, carried by another molecule)
C[S+]1[CH-]CC2C=CNC2O1	45.7 ± 0.7	21.0 ± 0.7  ([4+2] cycloaddition)
C[S+]1[CH-]CC2NC=CC2O1	50.2 ± 0.8	21.5 ± 0.7  ([4+2] cycloaddition)
C[S+](O)[CH-]Cc1cc[nH]c1	51.5 ± 0.8	1.5 ± 0.7  (addition)
C=C(C1C=CCN1)S(C)=O	54.0 ± 0.7	2.8 ± 0.7  (addition)